Calculated relative energies of isomers, kcal/mol (gas phase, no zero-point energy; best shapes found; ±0.5 kcal/mol)

isomer,energy
CCCC(C)=C=S,0.0
CCCC#CSC,13.9
C=[S+]/[C-]=C/CCC,51.9